Isomers by computed energy, kcal/mol (gas phase, no zero-point energy; best shapes found; machine-learned potential, ±0.7 kcal/mol)

CS(=O)(=O)[C@H](O)[C@H](O)CF < C=S(=O)(O)C(O)C(O)CF < CS1(=O)(O)OC(CF)C1O < CS(=O)(O)=C(O)C(O)CF
0.0, 44.0, 46.4, 50.6

N#Cc1ccc(C(=O)CC(=O)[O-])cc1 < N#Cc1ccc(C(=O)/C=C(\[O-])O)cc1 < C=C([O-])OC(=O)c1ccc(C#N)cc1
0.0, 2.4, 20.4

C=C1COCSC(=O)C1=O < CC#CC(=O)SCOC=O < C=C=C1OCOCSC1=O < C=C=C=C(O)SCOC=O < C=CC(=C=O)OCOC=S < C=C=C(C=O)OCOC=S < C#CC(=C=O)OCOCS
0.0, 3.0, 23.6, 27.1, 30.0, 35.0, 56.9

C=CC(=O)NNC(F)[SiH3] < C=C/C(O)=N/NC(F)[SiH3] < C=C=C(O)NNC(F)[SiH3]
0.0, 6.0, 38.0